Loss of formaldehyde, calculated barrier (gas phase, no zero-point energy; closed-shell steps only; machine-learned potential)

barrier in eV
- OC[C@]1([SiH2]O)C2=C[C@@H]21 → C=O.O[SiH2]C1=C2CC21: 1.46 ± 0.03
- COC/[O+]=C(\F)CP(C)C → C/[O+]=C(\F)CP(C)C.C=O: 2.44 ± 0.03
- CC(C)C(C)P(N)CO → C=O.CC(C)C(C)PN: 2.78 ± 0.09
- C=C(C)/C(=C/CO)OC → C=C(C)C(=C)OC.C=O: 3.26 ± 0.09
- C=C(C)C(=O)CC(=N)CO → C=C(C)C(=O)CC=N.C=O: 4.55 ± 0.03